Calculated reactions, lowest barriers found (gas phase, no zero-point energy; reactants and products apart; closed-shell steps only)

# CC(F)CN.CCNSCS
1. CCN.NCC(F)CSCS; barrier 69.0 ± 0.8 kcal/mol; ΔE -3.9 ± 0.8 kcal/mol

# CSN1C=CC1Cl
1. CS/N=C/C=C/Cl; barrier 16.0 ± 0.5 kcal/mol; ΔE -21.8 ± 0.5 kcal/mol  (ring opening)
2. C=S.ClC1CC=N1; barrier 41.2 ± 0.5 kcal/mol; ΔE 11.5 ± 0.5 kcal/mol
3. CS.ClC1=CC=N1; barrier 63.6 ± 2.1 kcal/mol; ΔE 42.1 ± 0.5 kcal/mol  (loss of methanethiol)

# NN/C=C(/N)S.S=C1CON1
1. N[NH2+][C@@H](C(N)=S)[C@@]1([S-])CON1; barrier 7.4 ± 0.8 kcal/mol; ΔE -26.2 ± 0.8 kcal/mol  (addition)
2. N=C(S)COC(NN)C(=N)S; barrier 23.4 ± 2.2 kcal/mol; ΔE -63.4 ± 0.8 kcal/mol

# C1CC2=C(O1)OO2
1. O=C1CCOC1=O; barrier 3.7 ± 2.0 kcal/mol; ΔE -134.9 ± 0.3 kcal/mol  (ring opening)

# CSN(C)C(C)(C)/C=C/N
1. C=NSC.CC(C)=CCN; barrier 53.6 ± 0.8 kcal/mol; ΔE 16.7 ± 0.7 kcal/mol
2. CSN(C)C(C)(C)CC=N; barrier 65.5 ± 0.7 kcal/mol; ΔE -1.4 ± 0.7 kcal/mol  ([1,3] hydrogen shift)
3. CS[NH+](C)C(C)(C)/[C-]=C/N; barrier 69.3 ± 0.7 kcal/mol; ΔE 68.4 ± 0.7 kcal/mol  ([1,3] hydrogen shift)

# COC1(O)CN=C1[SiH2]C
1. C=N/C([SiH2]C)=C(/O)OC; barrier 37.3 ± 0.6 kcal/mol; ΔE -4.4 ± 0.6 kcal/mol  (ring opening)
2. CO.C[SiH2]C1=NCC1=O; barrier 44.1 ± 0.6 kcal/mol; ΔE 10.2 ± 0.6 kcal/mol  (loss of methanol)
3. C=O.C[SiH2]C1=C(O)CN1; barrier 53.5 ± 0.6 kcal/mol; ΔE 21.8 ± 0.6 kcal/mol  (loss of formaldehyde)
4. COC1(O)CN/C1=[SiH]/C; barrier 64.8 ± 0.6 kcal/mol; ΔE 23.9 ± 0.6 kcal/mol  ([1,3] hydrogen shift)
5. CO[C@@]12CN[C@]1([SiH2]C)O2; barrier 70.5 ± 0.7 kcal/mol; ΔE 17.7 ± 0.6 kcal/mol

# O=C(F)C1CN=C1CO
1. C=N/C(=C/C(=O)F)CO; barrier 32.9 ± 0.6 kcal/mol; ΔE -5.5 ± 0.6 kcal/mol  (ring opening)
2. F.O=C1OCC2=NCC12; barrier 46.1 ± 0.6 kcal/mol; ΔE 19.3 ± 0.6 kcal/mol  (loss of hydrogen fluoride)
3. O[C@@]1(F)OCC2=NC[C@H]21; barrier 53.4 ± 0.7 kcal/mol; ΔE 16.4 ± 0.7 kcal/mol
4. C=CC(=O)F.N#CCO; barrier 62.3 ± 0.6 kcal/mol; ΔE 0.6 ± 0.6 kcal/mol  (retro-[2+2] cycloaddition)
5. OC=C=NC/C=C(/O)F; barrier 71.5 ± 0.6 kcal/mol; ΔE 34.0 ± 0.6 kcal/mol
6. O=C(F)C1CN/C1=C/O; barrier 76.1 ± 0.6 kcal/mol; ΔE 3.7 ± 0.6 kcal/mol  ([1,3] hydrogen shift)
7. OCC1=NC/C1=C(\O)F; barrier 77.1 ± 0.7 kcal/mol; ΔE 22.4 ± 0.6 kcal/mol  ([1,3] hydrogen shift)
8. OCC1=NCC1F.[C-]#[O+]; barrier 92.0 ± 0.6 kcal/mol; ΔE 19.8 ± 0.6 kcal/mol  (loss of carbon monoxide)

# CC(C)NN(C#CO)CO
1. CC(C)=N.OC=C=NCO; barrier 31.1 ± 0.7 kcal/mol; ΔE -23.4 ± 0.7 kcal/mol
2. C=O.CC(C)NN=C=CO; barrier 34.0 ± 0.7 kcal/mol; ΔE 0.8 ± 0.8 kcal/mol  (loss of formaldehyde)
3. CC(C)[NH2+]N(C#C[O-])CO; barrier 50.3 ± 0.7 kcal/mol; ΔE 13.6 ± 0.7 kcal/mol  ([1,5] hydrogen shift)
4. C=O.CC(C)NNC#CO; barrier 70.2 ± 0.7 kcal/mol; ΔE 20.1 ± 0.7 kcal/mol  (loss of formaldehyde)

# C=NC(=O)[C@@](C)(OC)[C@@H](C)O
1. C=N.CO[C@]1(C)C(=O)O[C@@H]1C; barrier 49.0 ± 0.8 kcal/mol; ΔE 14.5 ± 0.8 kcal/mol
2. C=N/C(O)=C(/C)C(C)O.C=O; barrier 67.3 ± 0.8 kcal/mol; ΔE 22.4 ± 0.8 kcal/mol  (loss of formaldehyde)
3. C=NC(=O)C(C)OC.CC=O; barrier 90.8 ± 0.8 kcal/mol; ΔE 16.4 ± 0.8 kcal/mol  (loss of acetaldehyde)
4. C.C=NC(=O)C(C)(C=O)OC; barrier 92.2 ± 0.8 kcal/mol; ΔE 16.7 ± 0.8 kcal/mol  (loss of methane)

# C=CC1(NCF)CO1
1. C=C/C(CO)=N\CF; barrier 32.1 ± 0.6 kcal/mol; ΔE -13.5 ± 0.6 kcal/mol
2. C=CC1(N=C)CO1.F; barrier 47.1 ± 0.6 kcal/mol; ΔE 12.9 ± 0.6 kcal/mol  (loss of hydrogen fluoride)
3. FCNC1=CCCO1; barrier 49.6 ± 0.6 kcal/mol; ΔE -25.9 ± 0.6 kcal/mol  ([1,3] shift of a group)
4. C/C=C1\CO1.N=CF; barrier 57.8 ± 0.6 kcal/mol; ΔE 21.8 ± 0.6 kcal/mol

# CSC(O)(S)C(C)(C)[SiH3]
1. CC(C)([SiH3])C(O)=S.CS; barrier 31.6 ± 0.6 kcal/mol; ΔE 3.1 ± 0.6 kcal/mol  (loss of methanethiol)
2. CSC(=O)C(C)(C)[SiH3].S; barrier 32.4 ± 0.7 kcal/mol; ΔE -4.0 ± 0.7 kcal/mol  (loss of hydrogen sulfide)
3. CSC(=S)C(C)(C)[SiH3].O; barrier 38.0 ± 0.6 kcal/mol; ΔE -1.2 ± 0.6 kcal/mol  (loss of water)
4. CSC(S)=C(C)C.O[SiH3]; barrier 40.0 ± 0.6 kcal/mol; ΔE -13.4 ± 0.7 kcal/mol
5. CC(C)([SiH3])C(=O)S.CS; barrier 40.4 ± 0.6 kcal/mol; ΔE 1.1 ± 0.7 kcal/mol  (loss of methanethiol)
6. CSC(O)=C(C)C.[SiH3]S; barrier 47.4 ± 0.6 kcal/mol; ΔE -0.7 ± 0.6 kcal/mol
7. CSC(O)(S[SiH3])C(C)C; barrier 67.6 ± 0.6 kcal/mol; ΔE -17.7 ± 0.6 kcal/mol

# CC1=NSC(=S)C1C
1. Cc1nsc(S)c1C; barrier 44.2 ± 0.6 kcal/mol; ΔE -9.8 ± 0.6 kcal/mol
2. CC1=C([S-])[S+]=NC1C; barrier 45.7 ± 0.6 kcal/mol; ΔE 39.7 ± 2.1 kcal/mol  ([1,2] hydrogen shift)
3. C=C1NSC(=S)C1C; barrier 74.1 ± 0.6 kcal/mol; ΔE 15.7 ± 0.6 kcal/mol  ([1,3] hydrogen shift)